Isomers by computed energy, kJ/mol (gas phase, electronic energies; best shapes found; from a machine-learned potential)

CCC(C#N)CO < C=C(CC)C(=N)O < CCC(=C=N)CO
0, 7 ± 2, 112 ± 2

---

C[C@]1(Cl)C(=O)C[C@H]1F < C=C(OC)/C(Cl)=C/F < COC1(F)CC=C1Cl < COC1=C(Cl)C(F)C1
0, 80 ± 2, 85 ± 2, 89 ± 2

---

C=C1C[C@H](NO)[C@@H](N)C1=S < C=C(C)C(=S)C(N)/C=N\O < C=C1C[C@H](NO)C(=[NH2+])[C@H]1[S-] < C=C1C[C@H]([N-]O)[C@@H]([NH3+])C1=S
0, 33 ± 3, 89 ± 3, 210 ± 9

---

CCc1cnco1 < C/C=C1/C=NCO1 < C/C=C1\C=NCO1 < C1=NCC2(CC2)O1 < CCC=C=NC=O < CCc1c[nH+][c-]o1 < C1=NCOC12CC2 < CCc1[c-][nH+]co1 < CCC1C#[N+][CH-]O1
0, 64 ± 2, 71 ± 2, 108 ± 2, 122 ± 2, 124 ± 2, 135 ± 2, 204 ± 2, 279 ± 2

---

Nc1cnco1 < N=C1CN=CO1 < N=C1C=NCO1 < NC#CNC=O ≈ NC=C=NC=O < [NH2+]=C=C/N=C\[O-]
0, 9 ± 2, 20 ± 2, 142 ± 2, 142 ± 2, 204 ± 2

---

CC1(C)N=CN=C(S)C1=O < CC(C)=C1ON=CNC1=S < CC(C)=C1ON=CN=C1S < C=C(C)C1=C(S)NC=NO1
0, 147 ± 3, 185 ± 3, 218 ± 3